Calculated reaction path (gas phase, electronic energies; from a machine-learned potential, ±3 kJ/mol)

CB1CCS/C1=N\OC(C)C → C=CC.CB1CCSC1N=O (loss of propene)

25
reactant, positions in Å
C 2.9 -1.1 0.2
B 2.2 0.3 0.3
C 2.8 1.7 0.6
C 1.8 2.8 0.2
S 0.1 2.2 0.4
C 0.6 0.5 0.2
N -0.2 -0.5 0.1
O -1.5 -0.1 0.1
C -2.4 -1.2 -0.1
C -2.4 -1.5 -1.6
C -3.7 -0.7 0.4
H 2.6 -1.6 1.1
H 2.5 -1.6 -0.6
H 4.0 -1.0 0.2
H 3.8 1.9 0.2
H 3.0 1.7 1.7
H 2.0 3.1 -0.8
H 1.9 3.7 0.9
H -2.0 -2.0 0.5
H -3.0 -2.4 -1.8
H -2.7 -0.7 -2.2
H -1.3 -1.8 -1.9
H -4.1 0.2 -0.2
H -4.4 -1.5 0.2
H -3.7 -0.5 1.4

25
transition state, 272 kJ/mol above the reactant
C 2.7 -1.5 0.3
B 1.9 -0.1 0.3
C 2.4 1.3 0.1
C 1.2 2.2 -0.1
S -0.3 1.6 0.8
C 0.4 -0.1 0.6
N -0.3 -1.1 1.3
O -1.4 -0.8 1.6
C -2.5 -1.0 -0.4
C -1.5 -0.8 -1.3
C -3.5 0.1 -0.0
H 2.5 -2.1 1.2
H 2.4 -2.1 -0.6
H 3.8 -1.3 0.2
H 3.2 1.5 -0.6
H 2.8 1.6 1.1
H 0.9 2.3 -1.2
H 1.3 3.3 0.2
H -2.7 -1.9 -0.0
H -1.1 -1.7 -1.8
H -1.5 0.1 -1.9
H -0.4 -0.5 -0.5
H -3.1 1.1 -0.3
H -4.4 -0.1 -0.6
H -3.7 0.1 1.0

25
product, +175 kJ/mol relative to the reactant
C 2.9 -1.4 0.8
B 2.0 -0.1 0.5
C 2.5 1.4 0.4
C 1.3 2.2 -0.1
S -0.2 1.5 0.6
C 0.4 -0.2 0.4
N -0.2 -1.2 1.2
O -1.0 -0.8 2.0
C -2.9 -1.0 -0.9
C -2.2 -0.8 -2.0
C -3.6 0.1 -0.1
H 2.6 -1.8 1.8
H 2.7 -2.2 0.1
H 3.9 -1.2 0.9
H 3.4 1.5 -0.2
H 2.8 1.7 1.4
H 1.3 2.2 -1.2
H 1.4 3.3 0.2
H -3.1 -2.0 -0.5
H -1.7 -1.6 -2.5
H -2.0 0.2 -2.4
H 0.2 -0.5 -0.7
H -3.4 1.0 -0.6
H -4.7 -0.1 -0.1
H -3.3 0.1 0.9

Bond lengths, start to saddle to product (Å; atoms in order): O8–C9 1.44, 2.28, 3.43; C10–H22 1.09, 1.38, 2.76; C6–H22 3.70, 1.40, 1.10


NC1C=C2OCC=C2O1 → N=C/C=C1/OCC=C1O

16
reactant, positions in Å
N -1.6 2.2 -0.6
C -1.3 1.2 0.3
C -1.5 -0.2 -0.3
C -0.3 -0.8 -0.2
O 0.3 -2.0 -0.5
C 1.6 -1.9 -0.0
C 1.8 -0.6 0.6
C 0.6 0.0 0.5
O 0.1 1.2 0.8
H -1.5 3.1 -0.1
H -1.1 2.2 -1.4
H -2.0 1.3 1.2
H -2.4 -0.5 -0.8
H 1.8 -2.8 0.6
H 2.3 -2.1 -0.9
H 2.7 -0.3 1.1

16
transition state, 108 kJ/mol above the reactant
N -1.5 2.1 -0.6
C -1.8 1.1 0.2
C -1.5 -0.3 -0.2
C -0.2 -0.6 -0.2
O 0.3 -1.8 -0.6
C 1.6 -1.8 -0.2
C 1.9 -0.6 0.6
C 0.7 0.2 0.6
O 0.3 1.3 1.1
H -1.5 3.1 -0.2
H -0.7 2.0 -1.3
H -2.5 1.4 0.9
H -2.4 -0.9 -0.3
H 1.8 -2.7 0.5
H 2.2 -2.0 -1.1
H 2.8 -0.3 1.1

16
product, -31 kJ/mol relative to the reactant
N -1.5 2.1 0.5
C -2.2 1.1 0.1
C -1.5 -0.2 -0.2
C -0.2 -0.5 -0.1
O 0.1 -1.8 -0.4
C 1.6 -1.9 -0.4
C 2.0 -0.5 0.0
C 1.0 0.3 0.2
O 1.0 1.6 0.5
H -2.2 2.9 0.6
H 0.1 1.9 0.6
H -3.3 1.1 0.0
H -2.2 -1.0 -0.4
H 1.8 -2.7 0.3
H 1.9 -2.2 -1.4
H 3.1 -0.3 0.2

Bond lengths, start to saddle to product (Å; atoms in order): N1–H11 1.01, 1.01, 1.63; C2–O9 1.50, 2.34, 3.24; O9–H11 2.68, 2.70, 1.00